Calculated barriers (electronic energies, gas phase; machine-learned potential, ±3 kJ/mol)

CNS[C:1](C)([OH:2])[S:3]C#[N:4]>>C(=[S:3])=[NH:4].CNS[C:1](C)=[O:2]
broken C1–S3, O2–H5; formed N4–H5
Ea = 112 kJ/mol

CNS[C:1](C)([OH:2])[S:3]C#N>>CNS[C:1](C)=[O:2].N#C[SH:3]
broken C1–S3, O2–H4; formed S3–H4
Ea = 122 kJ/mol

C[NH:1][S:2][C:3](C)(O)[S:4]C#N>>C[NH:1][C:3](C)(O)[S:2][S:4]C#N
broken N1–S2, C3–S4; formed N1–C3, S2–S4
Ea = 156 kJ/mol

CN[S:1][C:2](C)(SC#N)[OH:3]>>CN[SH:1].C[C:2](SC#N)=[O:3]
broken S1–C2, O3–H4; formed S1–H4
Ea = 212 kJ/mol